Calculated reactions (gas phase, electronic energies; products apart; closed-shell steps only; ±0.7 kcal/mol)

C=C[C@](CC)([NH2:1])[C@@H:2](N)CC → C=CC(CC)([NH3+:1])[C-:2](N)CC ([1,3] hydrogen shift): broken C2–H3; formed N1–H3; energy change +64.9 kcal/mol, barrier 76.3 kcal/mol

C=C[C@@:1](N)(CC)[C@H:2](CC)[NH2:3] → C=C[CH:1](N)CC.CC[CH:2]=[NH:3] (fragmentation): broken C1–C2, N3–H4; formed C1–H4; energy change +19.0 kcal/mol, barrier 97.9 kcal/mol

C=[CH:1][C@@:2](CC)([C@@H](N)CC)[NH2:3] → C=[CH2:1].CCC(N)[C:2](CC)=[NH:3] (loss of ethylene): broken C1–C2, N3–H4; formed C1–H4; energy change +17.1 kcal/mol, barrier 100.0 kcal/mol

C=C[C@@:1]([C@@H](N)CC)([NH2:2])[CH2:3]C → C=C[C:1](C(N)CC)=[NH:2].C[CH3:3] (loss of ethane): broken C1–C3, N2–H4; formed C3–H4; energy change +15.1 kcal/mol, barrier 101.5 kcal/mol